[1,3] shift of a group: 8 computed examples (electronic energies, gas phase; closed-shell steps only)

(barrier; kcal/mol)
C[C@@H]1N[C@@]1(C)N=C=S → CC1=NC(=S)NC1C: 39.6 ± 0.6
O=[N+]([O-])C[SiH3] → C=[N+]([O-])O[SiH3]: 28.9 ± 0.4
C=C1CC(=O)S1 → O=C1CC(=S)C1: 52.7 ± 0.4
BrC#CSC1CO1 → S=C=C(Br)C1CO1: 54.9 ± 0.5
CC1=CSC(=C=N)N1O → CC1=NC(=C=N)SC1O: 21.7 ± 2.1
C=NC1(C=O)OC1(C)C → C=NC1=COC(C)(C)O1: 36.2 ± 0.6
CN(C#N)/C=C/F → C/N=C/C(F)C#N: 57.0 ± 0.5
C=CC(C)B1COC1 → C/C=C\CB1COC1: 7.9 ± 0.6